Computed activation energies (gas phase, no zero-point energy; relative to separate molecules; from a machine-learned potential)

reactant: O=C1[C@@H](C(F)F)CC[C@@H]1[N+](=O)[O-]
product: O=C1C=CCC1C(F)F.O=NO
barrier: 206 ± 4 kJ/mol

reactant: O=C1[C@@H](C(F)F)CC[C@@H]1[N+](=O)[O-]
product: O=C1/C(=[N+](/[O-])O)CCC1C(F)F
barrier: 247 ± 4 kJ/mol

reactant: O=C1[C@@H](C(F)F)CC[C@@H]1[N+](=O)[O-]
product: O=NO[C@H]1CC[C@H](C(F)F)C1=O
barrier: 252 ± 4 kJ/mol

reactant: O=C1[C@@H](C(F)F)CC[C@@H]1[N+](=O)[O-]
product: O=C1C=[N+]([O-])OCCC1C(F)F
barrier: 358 ± 4 kJ/mol

reactant: O=C1[C@@H](C(F)F)CC[C@@H]1[N+](=O)[O-]
product: O=C(C(F)CC/C=C\F)[N+](=O)[O-]
barrier: 374 ± 4 kJ/mol

---

reactant: C=C1N=CC(Cl)=N1.C[C@@H]1C[C@H]2S[C@@H]12
product: C=C1N=C[C@@]2(Cl)S[C@H]3[C@H](C)C[C@H]3N12
barrier: 210 ± 9 kJ/mol

reactant: C=C1N=CC(Cl)=N1.C[C@@H]1C[C@H]2S[C@@H]12
product: C=C1N=CC(Cl)=[N+]1[C@H]1[C@H](C)C[C@H]1[S-]
barrier: 214 ± 4 kJ/mol

reactant: C=C1N=CC(Cl)=N1.C[C@@H]1C[C@H]2S[C@@H]12
product: C=C1N=C(Cl)C=[N+]1[C@@H]1C[C@@H](C)[C@@H]1[S-]
barrier: 216 ± 9 kJ/mol

---

reactant: CSC1OC/C1=N\CO
product: C=O.CSC1OCC1=N
barrier: 211 ± 3 kJ/mol

reactant: CSC1OC/C1=N\CO
product: C=NC1=COC1SC.O
barrier: 270 ± 3 kJ/mol

reactant: CSC1OC/C1=N\CO
product: C=NC1=C(SC)OC1.O
barrier: 332 ± 3 kJ/mol